[1,3] hydrogen shift, calculated (electronic energies, gas phase; closed-shell steps only; machine-learned potential, ±0.6 kcal/mol)

barrier, reaction energy in kcal/mol
CS(=O)C1=CCCS1(=O)=O | CS(=O)C1=CCC=S1(=O)O | 65.7 | 44.0
NC1=C=CCC(Cl)C1=O | N=C1C=CCC(Cl)C1=O | 34.8 | -38.6
CN1CC(C(=N)S)CN1 | CN1CC(C(N)=S)CN1 | 30.7 | -13.9
CCC1=C(N)NC1C | CCC1=C([NH-])[NH2+]C1C | 63.7 | 29.2
COCCC(=O)N(C)C | COC/C=C(\[O-])[NH+](C)C | 70.9 | 37.1
CC/N=C/C(C)(S)NC | CC/N=C/C(C)([S-])[NH2+]C | 24.6 | 10.1